Calculated reactions (electronic energies, gas phase; from a machine-learned potential)

CBC#CC(=S)C1CCO1
1. CB1C=C=C(C2CCO2)S1; barrier 44.7 ± 0.7 kcal/mol
2. C=CC(=S)C#CBC.C=O; barrier 49.4 ± 2.1 kcal/mol  (retro-[2+2] cycloaddition)
3. CBC#CC1=COCCS1; barrier 50.8 ± 2.1 kcal/mol  ([1,3] shift of a group)
4. CC1=C=C(C2CCO2)SB1; barrier 58.0 ± 0.7 kcal/mol
5. C1=COC1.CBC=C=C=S; barrier 63.2 ± 0.7 kcal/mol


C/C=C1\CC1(O)O
1. C=C(CC)C(=O)O; barrier 27.4 ± 0.3 kcal/mol
2. C/C=C(\C)C(=O)O; barrier 30.0 ± 2.0 kcal/mol
3. C/C=C1\CC1=O.O; barrier 50.3 ± 0.3 kcal/mol  (loss of water)
4. CC(O)C1=C(O)C1; barrier 77.3 ± 0.3 kcal/mol  ([1,3] shift of a group)